Calculated relative energies of isomers, eV (electronic energies, gas phase; best shapes found; ±0.03 eV)

C=C1C(C)=C(NC)CCN1S  0.00
CN/C(CS)=C(\C)C1=NCC1  0.42
CN/C(C)=C(\C)C1=[N+]([S-])CC1  0.60
C=C(NC)/C(C)=C1/CCN1S  1.05

CC1=C(C)SC(F)(Cl)S1  0.00
C[C@@]12C[C@@H]1S[C@@](F)(Cl)S2  0.60
C=C=C(C)SC(F)(S)Cl  1.68